Computed reactions and barriers (gas phase, electronic energies; relative to the pair in contact; products in contact; closed-shell steps only; ±0.5 kcal/mol)

reactant: [CH2:1]=[O:2].[O-][C:3](F)(F)[F:4]
product: [O-][C:3](F)(F)[O:2][CH2:1][F:4]
bonds: broken C3–F4; formed C1–F4, O2–C3
barrier: 29.3 kcal/mol
reaction energy: -0.7 kcal/mol

reactant: O=[CH2:1].[O-][C:2](F)([F:3])[F:4]
product: O=[CH:1][C:2](=O)F.[F-:3].[FH:4]
bonds: broken C1–H5, C2–F3, C2–F4; formed C1–C2, F4–H5
barrier: 47.2 kcal/mol
reaction energy: -11.9 kcal/mol

---

reactant: [NH3:3].[O-]/C=C/[CH:1]=[NH:2]
product: [O-]/C=C/[CH:1]([NH2:2])[NH2:3]
bonds: broken N3–H4; formed C1–N3, N2–H4
barrier: 43.4 kcal/mol
reaction energy: +14.3 kcal/mol

---

reactant: O=C(CC[CH:1]=[CH2:2])[NH2:3].[Cl-]
product: O=C1CC[CH:1]([CH3:2])[NH:3]1.[Cl-]
bonds: broken N3–H4; formed C1–N3, C2–H4
barrier: 59.6 kcal/mol
reaction energy: -12.5 kcal/mol